Isomers, calculated energies in kJ/mol (gas phase, no zero-point energy; best shapes found; machine-learned potential, ±1.8 kJ/mol)

CC1CP=C1Cl  0
CC1=C(Cl)PC1  4
C[C@]12CP1[C@@H]2Cl  15
C=C(C)C(=P)Cl  22
C/C(Cl)=C1\CP1  49
CC1=C(PCl)C1  72

C=CC(N)C(N)=O  0
NC(=O)C1(N)CC1  5
NC1=C(N)OCC1  61
N=C(O)C1(N)CC1  63
NC(=O)C1([NH3+])[CH-]C1  275